Computed reactions, easiest found (gas phase, no zero-point energy; closed-shell steps only)

Start: C=C(CC)C1=C(C)C1C

| product | barrier (kJ/mol) | reaction energy (kJ/mol) | kind |
|---|---|---|---|
| C=CC(C)=C=C(C)CC | 194 ± 2 | -68 ± 2 |  |
| C=C1/C(=C(\C)CC)C1C | 194 ± 2 | -1 ± 2 | [1,5] hydrogen shift |
| C=C/C(=C/C)C(=C)CC | 287 ± 2 | -103 ± 2 |  |
| C=C/C(=C\C)C(=C)CC | 316 ± 2 | -100 ± 2 |  |
| CC1=C(C2(C)CC2)C1C | 321 ± 8 | 41 ± 2 |  |

* * *

Start: CS[C@H]1[C@H]([SiH3])CCCN1C

| product | barrier (kJ/mol) | reaction energy (kJ/mol) | kind |
|---|---|---|---|
| C=NCCCC([SiH3])[CH-][SH+]C | 348 ± 3 | 297 ± 3 |  |